Calculated reactions, lowest barriers found (gas phase, no zero-point energy; products apart, ions in contact; closed-shell steps only; from a machine-learned potential)

reaction, barrier, reaction energy (kcal/mol)
N[C@@H]1N[C@H](O)CN1Cl >> NC(N)N(Cl)CC=O  41.8 ± 0.6  10.4 ± 0.6
N[C@@H]1N[C@H](O)CN1Cl >> N.OC1CN(Cl)C=N1  54.6 ± 0.6  11.1 ± 0.6
N[C@@H]1N[C@H](O)CN1Cl >> N/C=N/C(O)CNCl  54.9 ± 0.6  2.8 ± 0.6
N[C@@H]1N[C@H](O)CN1Cl >> NC1N=CCN1Cl.O  59.0 ± 0.6  12.6 ± 0.6
NC1=C(CBr)C=C=C1CF >> C=C1C=C=C(CF)C1=[NH2+].[Br-]  21.4 ± 2.1  12.7 ± 2.1
NC1=C(CBr)C=C=C1CF >> N[C]/C(=C\C#CCF)CBr  29.1 ± 2.1  11.3 ± 2.1
NC1=C(CBr)C=C=C1CF >> NC1=C(CF)C=C/C1=C/Br  67.0 ± 2.1  -55.2 ± 2.1
NC1=C(CBr)C=C=C1CF >> NC1=C(CF)C=C/C1=C\Br  70.8 ± 2.1  -55.2 ± 2.1
NC1=C(CBr)C=C=C1CF >> N=C1C(CF)=CC=C1CBr  76.8 ± 2.1  -55.9 ± 2.1
C[SiH2]C/C(C#N)=C(/C)O >> CC1=C(C#N)C[SiH](C)O1.[H][H]  42.8 ± 0.6  -12.8 ± 0.6
C[SiH2]C/C(C#N)=C(/C)O >> C[SiH2]CC(C#N)C(C)=O  63.1 ± 0.6  -2.0 ± 0.6
C[SiH2]C/C(C#N)=C(/C)O >> C=C(C#N)C(C)=O.C[SiH3]  63.4 ± 0.6  26.8 ± 0.6
C[SiH2]C/C(C#N)=C(/C)O >> C=C(O)C(=C=N)C[SiH2]C  68.4 ± 0.6  30.7 ± 0.7
CCOCCC(F)=S >> CCOCC=C=S.F  61.7 ± 0.6  22.1 ± 0.6
CCOCCC(F)=S >> CCOC/C=C(\F)S  63.2 ± 0.6  11.6 ± 0.6
CCOCCC(F)=S >> C=C.OCCC(F)=S  70.6 ± 0.6  19.7 ± 0.6
CCOCCC(F)=S >> CC1OCCC1=S.F  71.4 ± 0.6  -3.3 ± 0.6
CCOCCC(F)=S >> CCOC(=S)CCF  82.8 ± 0.6  -10.3 ± 0.6